[1,4] hydrogen shift: 6 computed examples (electronic energies, gas phase; closed-shell steps only; machine-learned potential)

(barrier, reaction energy; eV)
O=C1NC[C@@H]2O[C@H]12 | OC1=[NH+][CH-][C@@H]2O[C@H]12 | 4.27 ± 0.02 | 2.38 ± 0.02
CC(=O)C([O-])CCl | C=C([O-])C(O)CCl | 0.82 ± 0.02 | -0.13 ± 0.02
C[Si](C)(C)CC(=O)C(N)[O-] | C[Si](C)(C)/C=C(\[O-])C(N)O | 0.77 ± 0.03 | -0.44 ± 0.03
CC(C)(C)CC(=O)C[O-] | CC(C)(C)/C=C(\[O-])CO | 0.62 ± 0.02 | -0.52 ± 0.02
CC(=O)CCC(=O)[C@@H]([O-])[C@H]1CO1 | CC(=O)CCC(=O)[C@@H](O)[C@H]1[CH-]O1 | 1.06 ± 0.02 | 1.04 ± 0.02
O=NCC1(C=S)CCO1 | O=NCC1(C[S-])CC=[O+]1 | 2.37 ± 0.03 | 2.12 ± 0.09